Isomers, calculated energies in kJ/mol (electronic energies, gas phase; best shapes found)

CC1(F)CC=CC1=O < O=C1C[C@H]2C[C@]1(F)C2 < C=CCC(=O)C(=C)F < C=C(F)C1C=CCO1 < C=CCCC(F)=C=O
0, 65 ± 2, 101 ± 2, 120 ± 2, 180 ± 2

CCC1=CO[SiH2]O1 < C/C=C1/CO[SiH2]O1 < C/C=C(/C=O)O[SiH3] < C=C/C(=C\O)O[SiH3] < C[C@@H]1C(=O)[C@@H]1O[SiH3]
0, 2 ± 2, 134 ± 2, 203 ± 2, 274 ± 2

C/C=C(\CS/C(C)=N/C)N=O < C=C[C@@]1(N=O)CS[C@H](C)N1C < C=NC(C)SC/C(=C/C)N=O
0, 23 ± 3, 44 ± 3

C=CC[C@]1(O)C[C@@](N)(C#N)C1 < C=CCC1(O)CN=C=C(N)C1 < C=CCC(=O)CC(N)[C]N=C < C=CCC(=O)CN[C]C(=C)N < C=CCC(=O)C/C(N)=[C-]\[NH+]=C
0, 161 ± 3, 166 ± 3, 167 ± 3, 234 ± 3

C[C@@]1(O)CCC[C@H]1C(=O)O < CC(=O)CCCCC(=O)O < CCCC(C(C)=O)C(=O)O < C/C(O)=C\CCCC(=O)O < CC1(O)CCCC=C(O)O1 < CC(=O)CCCC=C(O)O
0, 4 ± 2, 19 ± 2, 58 ± 2, 104 ± 2, 119 ± 2

C=C/C(=C\C)C(C)=O < C=C/C(=C/C)C(C)=O < C=CC1(C(C)=O)CC1 < C=CC(C=C)=C(C)O < C=CC1=CCC1(C)O
0, 3 ± 1, 27 ± 1, 32 ± 1, 71 ± 1

CCC(=O)OCN < CC(C=O)OCN < C=C(CO)OCN < CC1(OCN)CO1
0, 113 ± 2, 145 ± 2, 169 ± 2

[C-]#[N+]CCC=O < [C-]#[N+]C/C=C\O < [C-]#[N+]CC[C]O
0, 37 ± 2, 231 ± 2

COC(O)(F)C=N < COC(F)/C=[NH+]/[O-] < CO/C(F)=C/NO
0, 207 ± 2, 228 ± 2

C=C(C)N=N < CC1=NNC1 < C=C1CNN1 < CC1[CH-][NH+]=N1 < CC1=[NH+][N-]C1
0, 14 ± 2, 59 ± 2, 132 ± 2, 133 ± 2